Calculated reactions (gas phase, electronic energies; relative to separate molecules; machine-learned potential)

product, barrier (kcal/mol)

From CP/C(=N/C#N)C(C)O
C/P=C(/NC#N)C(C)O	46 ± 1  ([1,3] hydrogen shift)
CPC1=NC(=N)OC1C	54 ± 1
C=C/C(=N\C#N)PC.O	74 ± 1  (loss of water)
CP[C@@]1(N=C=N)C[C@H]1O	82 ± 1
CC=O.CP/C=N/C#N	86 ± 1  (loss of acetaldehyde)

From CCCCNC=O
CCCC/N=C/O	47 ± 1  ([1,3] hydrogen shift)
C=CCC.N=CO	65 ± 1
C=O.CCCC=N	87 ± 1  (loss of formaldehyde)
C[C@@H]1CCN[C@H]1O	87 ± 1
C=CCC.NC=O	88 ± 1

From C/N=C(\Br)SC.CC(=N)CN=O
C/N=C(\Br)SC.CC(=N)/C=N/O	23 ± 1  (hydrogen shift, carried by another molecule)
C=N[C@@](Br)(N[C@H](C)CN=O)SC	35 ± 1  (addition)
C=N[C@@](Br)(SC)[C@](C)(N)CN=O	41 ± 1  (addition)

From CC[C@@H]1[C@H](Br)[C@@H]1Br
CCC(Br)/C=C\Br	48 ± 2
CC/C(=C/Br)CBr	66 ± 1
Br.CCC1C=C1Br	94 ± 1  (loss of hydrogen bromide)